Isomers by computed energy, kcal/mol (gas phase, electronic energies; best shapes found; machine-learned potential, ±0.5 kcal/mol)

C=NC(N)C(=N)CC(=O)O < C=N[C@@H](N)C(=N)[C@@H]1O[C@@H]1O < C=NC(N)C(/C=C\O)=[NH+]/[O-] < C=N[C@@H](N)C1=C[C@@H](O)ON1 < C=N[C@@H](N)C1=C[C@@H](O)[OH+][N-]1
0, 39, 55, 57, 97

C=NB(C)C < CB1CN1C < C=BN(C)C < C=NCBC < C[BH-]1C=[N+]1C
0, 25, 29, 38, 43

CNN(COCl)C1CP1C < C=C(PC)N(COCl)NC < C=PCCN(COCl)NC < C[NH2+]N(COCl)[C-]1CP1C
0, 1, 8, 64

CC(=O)/C(O)=C(/C)[O-] ≈ CC(=O)/C(O)=C(\C)[O-] < C=C([O-])C(O)C(C)=O < CC(=O)O/C(C)=C/[O-] < CC(=O)C([O-])C(C)=O < CC(=O)C(C)([O-])C=O
0, 0, 11, 17, 20, 21